Computed reactions, easiest found (gas phase, no zero-point energy; products apart; closed-shell steps only; from a machine-learned potential)

C=C/C=C(\C(=O)CCl)c1ccco1
  ClC[C@]12CC=C[C@@]1(c1ccco1)O2   energy change 0.29 ± 0.04 eV; Ea = 1.71 ± 0.10 eV
NN=C=C=NC1=CS1
  NN=C=C=[N+]=C=C[S-]   energy change -0.40 ± 0.03 eV; Ea = 0.44 ± 0.02 eV
  N/N=C1\C#[N+]C([S-])=C1   energy change -1.15 ± 0.09 eV; Ea = 1.33 ± 0.09 eV
  N#CC#[N+]/C([S-])=C\N   energy change -2.42 ± 0.09 eV; Ea = 2.05 ± 0.03 eV
C#CC(=C)C(O)CC
  C=C=C=C.CCC=O   energy change 1.02 ± 0.02 eV; Ea = 2.21 ± 0.01 eV
  C/C=C\O.C=C=C=C   energy change 1.39 ± 0.02 eV; Ea = 2.87 ± 0.02 eV
  C#C[C@]1(C)O[C@@H]1CC   energy change 0.41 ± 0.01 eV; Ea = 3.02 ± 0.01 eV
  C=C1CCC(O)C1=C   energy change -1.26 ± 0.01 eV; Ea = 3.03 ± 0.09 eV
  C#CC(=C)/C=C/C.O   energy change 0.38 ± 0.01 eV; Ea = 3.07 ± 0.01 eV
  C=C1OC(CC)C1=C   energy change -0.34 ± 0.01 eV; Ea = 3.47 ± 0.02 eV
  C#CC=C.CCC=O   energy change 0.66 ± 0.01 eV; Ea = 3.79 ± 0.02 eV
  CCC1OC=C=C1C   energy change 1.00 ± 0.01 eV; Ea = 4.32 ± 0.01 eV
C=NC[C@H]1C[C@@H](C)N[C@H](N)C1
  C=NC[C@H](CC=N)C[C@@H](C)N   energy change 0.63 ± 0.03 eV; Ea = 2.50 ± 0.03 eV
C=C/C=C(\C=O)C1CC1
  C/C=C\C(=C=O)C1CC1   energy change 0.11 ± 0.02 eV; Ea = 1.44 ± 0.02 eV
  C=C=C/C(=C\O)C1CC1   energy change 0.86 ± 0.02 eV; Ea = 1.87 ± 0.02 eV
  O=C1CC=CC1C1CC1   energy change -0.74 ± 0.02 eV; Ea = 1.91 ± 0.02 eV
  C1=C[C@]2(C3CC3)O[C@@H]2C1   energy change 0.26 ± 0.02 eV; Ea = 2.39 ± 0.09 eV
  C1=C(C2CC2)[C@H]2C[C@H]2O1   energy change 0.46 ± 0.02 eV; Ea = 2.44 ± 0.09 eV
  C/C=C\[C@]1(C=O)[C@H]2C[C@H]21   energy change 1.02 ± 0.02 eV; Ea = 3.60 ± 0.02 eV
C=C(CF)C1=C2SCC2C1
  C=C(CF)C(=C)C1=CCS1   energy change -1.13 ± 0.03 eV; Ea = 1.03 ± 0.03 eV
  FCC1=C2C[C@H]3CS[C@@]23C1   energy change 0.40 ± 0.03 eV; Ea = 1.78 ± 0.03 eV
  C/C(CF)=C1\[C@H]2[C@H]3CS[C@]123   energy change 0.59 ± 0.03 eV; Ea = 2.79 ± 0.03 eV
  C/C(CF)=C1\CC2=C1SC2   energy change 0.27 ± 0.03 eV; Ea = 3.56 ± 0.03 eV